[1,3] hydrogen shift, calculated (electronic energies, gas phase; closed-shell steps only; from a machine-learned potential)

(barrier, reaction energy; kJ/mol)
- CC(O)[SiH2]/N=C/O → CC(O)[SiH2]NC=O: 141 ± 2, -61 ± 2
- CC1N=CC(S)=N1 → CC1N=CC(=S)N1: 144 ± 2, -36 ± 2
- COC(F)=C=C(C)S → CO/C(F)=C\C(C)=S: 163 ± 2, -89 ± 2
- COCC1C=CC=[O+]1 → C/[O+]=C/C1CC=CO1: 167 ± 2, 64 ± 1
- NC(=S)[C@@](O)(F)[C@@H]1CCO1 → N=C(S)[C@@](O)(F)[C@@H]1CCO1: 188 ± 3, 55 ± 3
- C=C1N=C=C(C)C1=C → C=C1C=NC(=C)C1=C: 191 ± 9, -244 ± 9
- C#CC(=O)/C(N)=C(/C)S → C#CC(=O)C(N)C(C)=S: 202 ± 3, 14 ± 3
- [SiH3]CC(=S)Cl → [SiH3]/C=C(\S)Cl: 235 ± 1, 30 ± 1
- C/C(S)=C(/C)O[SiH3] → CC(=S)C(C)O[SiH3]: 241 ± 2, 0 ± 2
- C[C@@H]1C(=S)COC[C@@H]1C → C[C@@H]1C(S)=COC[C@@H]1C: 247 ± 3, -11 ± 3
- C[C@@H]1/C(=N/O)[C@@H]1F → C[C@H]1[C@@H](F)[C@@H]1N=O: 251 ± 2, -10 ± 2
- C/C(=N/[SiH3])C(C)(C)F → C=C(N[SiH3])C(C)(C)F: 274 ± 2, -10 ± 2
- CN/C(O)=C/C(C)=O → C=C(O)/C=C(\O)NC: 276 ± 2, 48 ± 2
- C[C@@H](C=S)[C@H](O)C=O → C/C(=C/S)C(O)C=O: 277 ± 2, -6 ± 2
- O=C1CC=CC(F)(Br)C1 → OC1=CC(F)(Br)C=CC1: 281 ± 3, 23 ± 3
- CP/C(C)=N\CN → C=C(NCN)PC: 281 ± 2, 17 ± 2
- CC(C)(C)/C=C(/N)C#N → CC(C)(C)/[C-]=C(/[NH3+])C#N: 283 ± 3, 263 ± 3
- C=C(C)[SiH2]SCC=O → C=C(C)[SiH2]S/C=C/O: 285 ± 2, 36 ± 2
- CC(=O)N(N)CON → C=C(O)N(N)CON: 287 ± 2, 111 ± 2
- COC(C=N)CON → CO/C(=C/N)CON: 297 ± 2, 5 ± 2
- S=C1CCN1 → SC1=CCN1: 303 ± 1, 101 ± 2
- CCSC#CC1(N)CC1 → CCSC#CC1([NH3+])[CH-]C1: 304 ± 3, 294 ± 3
- CC1CNOCC1=O → CC1CNOC=C1O: 306 ± 2, 49 ± 2
- N#CC(=O)N=C1C=C1 → N#CC(=O)NC1=C=C1: 341 ± 2, 76 ± 2
- CCC(C)(C)/C(C)=N/O → CCC(C)(C)C(C)N=O: 350 ± 3, 79 ± 3